Easiest reactions found, calculated (gas phase, electronic energies; reactants and products apart; closed-shell steps only)

CCCC(C)(O)C(C)C

| product | barrier (kcal/mol) | reaction energy (kcal/mol) | kind |
|---|---|---|---|
| CCCC(C)=C(C)C.O | 73.0 ± 0.4 | 13.6 ± 0.4 | loss of water |
| C.CCCC(=O)C(C)C | 85.4 ± 0.4 | 5.7 ± 0.4 | loss of methane |
| CCC.CCCC(C)=O | 85.4 ± 0.4 | 8.9 ± 0.4 |  |
| CC(=O)C(C)C.CCC | 85.7 ± 0.4 | 8.5 ± 0.4 |  |
| CC/C=C(/C)O.CCC | 110.3 ± 0.4 | 19.5 ± 0.4 |  |

* * *

CC(F)(F)C#N.CP/C=C(/C)S

| product | barrier (kcal/mol) | reaction energy (kcal/mol) | kind |
|---|---|---|---|
| CPC(C(=N)C(C)(F)F)C(C)=S | 22.6 ± 0.8 | -17.3 ± 0.8 | addition |
| CPC(/N=C/C(C)(F)F)C(C)=S | 33.4 ± 0.8 | -10.3 ± 0.8 | addition |
| CP/C=C(/C)SC(=N)C(C)(F)F | 49.6 ± 0.8 | -13.3 ± 0.8 | addition |
| C/C(S)=C/P(C)N[C]C(C)(F)F | 60.4 ± 2.2 | 12.1 ± 0.8 | addition |

* * *

CC(Cl)/C(O)=C(\F)Br

| product | barrier (kcal/mol) | reaction energy (kcal/mol) | kind |
|---|---|---|---|
| C=C/C(O)=C(\F)Br.Cl | 50.1 ± 0.6 | 15.8 ± 0.6 | loss of hydrogen chloride |
| C[C@@H](Cl)C(=O)[C@H](F)Br | 60.8 ± 0.6 | -10.1 ± 0.6 | [1,3] hydrogen shift |
| O[C@@]1([C@H](F)Br)C[C@@H]1Cl | 75.0 ± 2.1 | 7.1 ± 0.6 |  |
| C/C(Cl)=C(/O)C(F)Br | 78.2 ± 0.6 | -4.7 ± 0.6 | [1,3] hydrogen shift |
| CC(Cl)=C=C(F)Br.O | 86.2 ± 0.6 | 29.9 ± 0.6 | loss of water |